Loss of water, calculated (gas phase, no zero-point energy; closed-shell steps only; machine-learned potential, ±0.03 eV)

barrier in eV
CNCC(C)(S)CC(O)(O)S → CNCC(C)(S)CC(O)=S.O: 1.92
CC(C)(O)/N=C/C=N/O → C=C(C)/N=C/C=N/O.O: 2.76
N[C@@H]1CCN(O)[C@](O)(Cl)S1 → N[C@@H]1CC=N[C@](O)(Cl)S1.O: 3.05
CC(O)(CN)C1(O)COC1 → C=C(CN)C1(O)COC1.O: 3.11
CC1=C(CO)OCOC1 → C=C1COCOC1=C.O: 3.17
C=NN(C)CC(C)(C)O → C=NN(C)C=C(C)C.O: 3.20